Computed reactions, easiest found (gas phase, no zero-point energy; reactants and products apart; closed-shell steps only)

C[C@]1(N)CC[C@]1(C)F

| product | barrier (kJ/mol) | reaction energy (kJ/mol) |
|---|---|---|
| C=C(N)CCC(C)F | 264 ± 9 | -10 ± 2 |
| C=C1CCC1(C)N.F | 266 ± 2 | 86 ± 2 |
| CC1=CCC1(C)F.N | 318 ± 2 | 88 ± 2 |
| C=C1CCC1(C)F.N | 334 ± 2 | 91 ± 2 |
| CCC(C)(F)C(C)=N | 365 ± 2 | -33 ± 2 |

* * *

C=C(C)B(CC)C(C)O

| product | barrier (kJ/mol) | reaction energy (kJ/mol) |
|---|---|---|
| C=CC.CCB1OC1C | 181 ± 3 | 16 ± 3 |

* * *

C/C=C1\NC1C.ONC1C=C1Br

| product | barrier (kJ/mol) | reaction energy (kJ/mol) |
|---|---|---|
| C[C@H]1N=C1[C@H](C)[C@@H]1[C@@H](Br)[C@H]1NO | 84 ± 4 | -226 ± 4 |
| C[C@H]1N=C1[C@@H](C)[C@]1(Br)C[C@@H]1NO | 86 ± 4 | -245 ± 4 |

* * *

CC(C)C1OCOCC1=N

| product | barrier (kJ/mol) | reaction energy (kJ/mol) |
|---|---|---|
| CC(C)/C=C(/N)COC=O | 251 ± 3 | -56 ± 3 |
| CC(C)/C=C(\N)COC=O | 251 ± 3 | -64 ± 3 |
| CC(C)=CC(=N)COCO | 301 ± 3 | 22 ± 3 |
| CC(C)C1=C(N)COCO1 | 302 ± 3 | -2 ± 3 |
| CC(C)COCOCC#N | 417 ± 3 | 27 ± 3 |
| COCOC(C#N)C(C)C | 421 ± 3 | 8 ± 3 |

* * *

C1O/C1=C1/CO1.Oc1n[nH]s[nH]o1

| product | barrier (kJ/mol) | reaction energy (kJ/mol) |
|---|---|---|
| O=c1o[nH]s[nH]n1[C@]1([C@@H]2CO2)CO1 | 99 ± 4 | -208 ± 4 |
| [O-]/C(CC1(O)N=[NH+]SNO1)=C1/CO1 | 182 ± 9 | -39 ± 4 |

* * *

CC(C)[C@H]1CSS[C@H]1C

| product | barrier (kJ/mol) | reaction energy (kJ/mol) |
|---|---|---|
| C=CC(C)C.CC=S=S | 240 ± 3 | 189 ± 3 |
| CCSSCC=C(C)C | 445 ± 3 | 49 ± 3 |